Addition: 15 computed examples (gas phase, electronic energies; relative to separate molecules; closed-shell steps only; machine-learned potential)

(barrier, reaction energy; kcal/mol)
C=NSCN=S.COC1=CSC1 | C=NS/C=N/S[C@H]1SC[C@@H]1OC | 11.9 ± 2.2 | -44.9 ± 2.2
C1N[C@H]1[C@@H]1CO1.C=P(C)(C)C | CP(C)(C)(C)N1CC1C1CO1 | 14.2 ± 0.8 | -7.5 ± 0.8
O=C(O)CC1CN1.O=CO | O=COC(O)(O)CC1CN1 | 15.5 ± 0.7 | 2.5 ± 0.7
C#CC(O)CCl.C/C=C(/C)PS | C=C[C@](C)(/C=C/[C@@H](O)CCl)PS | 31.3 ± 0.9 | -38.5 ± 0.9
C=CN(C)C.CC#CC1CN1 | C=C=C(CCN(C)C)C1CN1 | 33.1 ± 0.8 | -16.6 ± 0.8
NC1=NCC1=S.[SiH3]C/C=C/S | NC1=C(S)CN1[SiH2]C/C=C/S | 34.1 ± 0.8 | -31.9 ± 0.8
CS(=O)(=O)C1CN1.[SiH4] | C[SH](=O)(O[SiH3])C1CN1 | 43.7 ± 0.6 | 22.1 ± 0.6
CS.c1coc(C2CN2)c1 | CS[C@H]1C=C([C@@H]2CN2)OC1 | 47.1 ± 2.1 | -6.0 ± 0.7
C1=CCC=C1.CCC1CN1 | CCC1CN1C1CC=CC1 | 47.5 ± 0.7 | -17.3 ± 0.7
C1=CCC=C1.O=CC1CN1 | O=C[C@]1([C@@H]2C=CCC2)CN1 | 52.8 ± 0.7 | -22.2 ± 0.7
C#N.FC1CN1 | N=CN1CC1F | 56.1 ± 0.4 | -11.8 ± 0.4
C=CC(=C)C.N#CC1CN1 | C/C=C(/C)C[C@H]1N[C@H]1C#N | 57.2 ± 0.7 | -24.1 ± 0.7
C=CC1CN1.c1ccncc1 | C1=C[C@H](/C=C\[C@H]2CN2)N=CC1 | 60.4 ± 0.8 | 11.0 ± 0.8
C=C/C=C/OC.OC1CN1 | COC/C=C\CC1(O)CN1 | 61.5 ± 0.7 | -20.9 ± 0.7
[SiH3]C1CN1.c1c[nH]cn1 | [SiH3][C@H]1N[C@H]1[C@H]1N=CCN1 | 70.2 ± 0.7 | 1.2 ± 0.6